Computed reactions, easiest found (electronic energies, gas phase; relative to separate molecules; products apart, ions in contact; closed-shell steps only; machine-learned potential)

Reactant: C#CC(/C=C\O)=C/C
Product: C#C/C(=C/C=O)CC
Reaction energy: -16 ± 1 kJ/mol
Barrier: 124 ± 1 kJ/mol

Reactant: C#CC(/C=C\O)=C/C
Product: C#C/C(C=C)=C/CO
Reaction energy: 38 ± 1 kJ/mol
Barrier: 203 ± 1 kJ/mol

Reactant: C#CC(/C=C\O)=C/C
Product: C#C/C(=C/C)CC=O
Reaction energy: -9 ± 1 kJ/mol
Barrier: 286 ± 1 kJ/mol

Reactant: C#CC(/C=C\O)=C/C
Product: C=C=C(C=C)/C=C\O
Reaction energy: 5 ± 1 kJ/mol
Barrier: 337 ± 1 kJ/mol

Reactant: CC(C)C(CO)CC#N
Product: CC(C)C1COC(=N)C1
Reaction energy: -20 ± 3 kJ/mol
Barrier: 265 ± 3 kJ/mol

Reactant: CC(C)C(CO)CC#N
Product: C=C(CC#N)C(C)C.O
Reaction energy: 44 ± 3 kJ/mol
Barrier: 304 ± 3 kJ/mol

Reactant: CC(C)C(CO)CC#N
Product: CC1(C)N[C]CC1CO
Reaction energy: 146 ± 3 kJ/mol
Barrier: 378 ± 3 kJ/mol

Reactant: CC(C)C(CO)CC#N
Product: CC(C)[C@@H]1C[C]N[C@@H]1O
Reaction energy: 142 ± 3 kJ/mol
Barrier: 391 ± 3 kJ/mol

Reactant: CC(C)C(CO)CC#N
Product: C=O.CC(C)CCC#N
Reaction energy: 76 ± 3 kJ/mol
Barrier: 393 ± 3 kJ/mol

Reactant: CC(C)C(CO)CC#N
Product: CC(C)C(C)(O)CC#N
Reaction energy: -26 ± 3 kJ/mol
Barrier: 406 ± 3 kJ/mol

Reactant: COC(=O)C(CO)CBr
Product: C=O.CO/C(O)=C/CBr
Reaction energy: 190 ± 3 kJ/mol
Barrier: 201 ± 3 kJ/mol

Reactant: COC(=O)C(CO)CBr
Product: CO[C@@]1(O)OC[C@@H]1CBr
Reaction energy: 101 ± 3 kJ/mol
Barrier: 232 ± 3 kJ/mol

Reactant: COC(=O)C(CO)CBr
Product: Br.C=C(CO)C(=O)OC
Reaction energy: 80 ± 3 kJ/mol
Barrier: 245 ± 3 kJ/mol

Reactant: COC(=O)C(CO)CBr
Product: C=C(CBr)C(=O)OC.O
Reaction energy: 51 ± 3 kJ/mol
Barrier: 253 ± 3 kJ/mol

Reactant: COC(=O)C(CO)CBr
Product: COC(=O)C(Br)CCO
Reaction energy: 10 ± 3 kJ/mol
Barrier: 308 ± 3 kJ/mol

Reactant: COC(=O)C(CO)CBr
Product: CO/C(O)=C(/CO)CBr
Reaction energy: 96 ± 3 kJ/mol
Barrier: 312 ± 3 kJ/mol

Reactant: COC(=O)C(CO)CBr
Product: CO/C(O)=C(\CO)CBr
Reaction energy: 104 ± 3 kJ/mol
Barrier: 319 ± 3 kJ/mol

Reactant: COC(=O)C(CO)CBr
Product: COC(=O)CC(Br)CO
Reaction energy: -8 ± 3 kJ/mol
Barrier: 320 ± 3 kJ/mol

Reactant: COC(=O)C(CO)CBr
Product: C=O.COC(=O)CCBr
Reaction energy: 85 ± 3 kJ/mol
Barrier: 396 ± 3 kJ/mol

Reactant: COC(=O)C(CO)CBr
Product: C=O.O[C]C(CO)CBr
Reaction energy: 377 ± 3 kJ/mol
Barrier: 459 ± 3 kJ/mol

Reactant: C=C(C)N=C=CN
Product: CC1=N[C]C(N)C1
Reaction energy: 128 ± 9 kJ/mol
Barrier: 178 ± 2 kJ/mol

Reactant: C=C(C)N=C=CN
Product: C=C(C)/N=C\[C]N
Reaction energy: 84 ± 2 kJ/mol
Barrier: 206 ± 2 kJ/mol

Reactant: C=C(C)N=C=CN
Product: C=C(C)/N=C/C=N
Reaction energy: -72 ± 2 kJ/mol
Barrier: 210 ± 2 kJ/mol

Reactant: C=C(C)N=C=CN
Product: CC1(C)N=C1C=N
Reaction energy: 5 ± 2 kJ/mol
Barrier: 212 ± 2 kJ/mol

Reactant: C=C(C)N=C=CN
Product: C=C=C.N#CCN
Reaction energy: 33 ± 2 kJ/mol
Barrier: 215 ± 2 kJ/mol

Reactant: C[Si](C)(C)CC(F)CO
Product: C=CCO.C[Si](C)(C)F
Reaction energy: -79 ± 3 kJ/mol
Barrier: 149 ± 3 kJ/mol

Reactant: C[Si](C)(C)CC(F)CO
Product: C.C[Si]1(C)CC(F)CO1
Reaction energy: -72 ± 3 kJ/mol
Barrier: 224 ± 3 kJ/mol

Reactant: C[Si](C)(C)CC(F)CO
Product: C[Si](C)(C)/C=C\CO.F
Reaction energy: 76 ± 3 kJ/mol
Barrier: 234 ± 3 kJ/mol

Reactant: C[Si](C)(C)CC(F)CO
Product: C[Si](C)(C)C/C=C/O.F
Reaction energy: 54 ± 3 kJ/mol
Barrier: 263 ± 3 kJ/mol

Reactant: C[Si](C)(C)CC(F)CO
Product: C=C(F)C[Si](C)(C)C.O
Reaction energy: 44 ± 3 kJ/mol
Barrier: 332 ± 3 kJ/mol

Reactant: C[Si](C)(C)CC(F)CO
Product: C.C[Si](C)=CC(F)CO
Reaction energy: 205 ± 3 kJ/mol
Barrier: 373 ± 3 kJ/mol

Reactant: C/N=C1\C(=O)C=CC1C
Product: C=NC1=C(O)C=CC1C
Reaction energy: 27 ± 3 kJ/mol
Barrier: 155 ± 3 kJ/mol

Reactant: FC1(Cl)C=CCS1
Product: Cl.Fc1cccs1
Reaction energy: 11 ± 2 kJ/mol
Barrier: 146 ± 2 kJ/mol

Reactant: FC1(Cl)C=CCS1
Product: FC1=CC(Cl)CS1
Reaction energy: 4 ± 2 kJ/mol
Barrier: 158 ± 2 kJ/mol

Reactant: FC1(Cl)C=CCS1
Product: F[C@@]12SC[C@@H]1[C@@H]2Cl
Reaction energy: 129 ± 2 kJ/mol
Barrier: 205 ± 3 kJ/mol

Reactant: FC1(Cl)C=CCS1
Product: Clc1cccs1.F
Reaction energy: -23 ± 2 kJ/mol
Barrier: 218 ± 2 kJ/mol

Reactant: FC1(Cl)C=CCS1
Product: FC1C=C(Cl)SC1
Reaction energy: -2 ± 2 kJ/mol
Barrier: 234 ± 2 kJ/mol

Reactant: C=C1CC=CC1F
Product: C=C1C=CC=C1.F
Reaction energy: 19 ± 2 kJ/mol
Barrier: 234 ± 2 kJ/mol

Reactant: C=C1CC=CC1F
Product: C=C1C=C=CC1.F
Reaction energy: 294 ± 2 kJ/mol
Barrier: 292 ± 2 kJ/mol

Reactant: C=C1CC=CC1F
Product: CC1=C(F)C=CC1
Reaction energy: -25 ± 2 kJ/mol
Barrier: 426 ± 9 kJ/mol

Reactant: C=C1CC=CC1F
Product: CC1=CC=CC1F
Reaction energy: -7 ± 2 kJ/mol
Barrier: 441 ± 9 kJ/mol

Reactant: O=CCC(CO)[N+](=O)[O-]
Product: O=C/C=C/CO.O=NO
Reaction energy: 71 ± 3 kJ/mol
Barrier: 183 ± 3 kJ/mol

Reactant: O=CCC(CO)[N+](=O)[O-]
Product: O=C1CC(CO)N(O)O1
Reaction energy: -56 ± 3 kJ/mol
Barrier: 204 ± 9 kJ/mol

Reactant: O=CCC(CO)[N+](=O)[O-]
Product: O=[N+](O)C(/C=C\[O-])CO
Reaction energy: 193 ± 3 kJ/mol
Barrier: 205 ± 3 kJ/mol

Reactant: O=CCC(CO)[N+](=O)[O-]
Product: O=CC/C=C\O.O=NO
Reaction energy: 57 ± 3 kJ/mol
Barrier: 220 ± 3 kJ/mol

Reactant: O=CCC(CO)[N+](=O)[O-]
Product: O=CCC(CO)ON=O
Reaction energy: 14 ± 3 kJ/mol
Barrier: 260 ± 3 kJ/mol

Reactant: O=CCC(CO)[N+](=O)[O-]
Product: O=CC/C(CO)=[N+](\[O-])O
Reaction energy: 46 ± 3 kJ/mol
Barrier: 284 ± 3 kJ/mol

Reactant: CNNCCO.NC(O)SSS
Product: CNNCCO.NC=O.SSS
Reaction energy: 5 ± 4 kJ/mol
Barrier: 121 ± 4 kJ/mol

Reactant: C=C([C@@H](C)OO)[C@](N)(Cl)OS
Product: C=C(C(=N)OS)C(C)OO.Cl
Reaction energy: 30 ± 3 kJ/mol
Barrier: 96 ± 3 kJ/mol

Reactant: C=C([C@@H](C)OO)[C@](N)(Cl)OS
Product: C=C(C(=N)Cl)C(C)OO.OS
Reaction energy: 38 ± 3 kJ/mol
Barrier: 166 ± 3 kJ/mol

Reactant: NC(Br)(CC=O)N=C=O
Product: N/C(CC=O)=N/C#[O+].[Br-]
Reaction energy: 20 ± 3 kJ/mol
Barrier: 61 ± 3 kJ/mol

Reactant: NC(Br)(CC=O)N=C=O
Product: NC1CC(Br)=NC(=O)O1
Reaction energy: -8 ± 3 kJ/mol
Barrier: 177 ± 3 kJ/mol

Reactant: NC(Br)(CC=O)N=C=O
Product: N=C(Br)CC=O.N=C=O
Reaction energy: 58 ± 3 kJ/mol
Barrier: 204 ± 3 kJ/mol

Reactant: NC(Br)(CC=O)N=C=O
Product: C=COC(=O)/N=C(/N)Br
Reaction energy: 30 ± 3 kJ/mol
Barrier: 207 ± 3 kJ/mol

Reactant: NC(Br)(CC=O)N=C=O
Product: NC(C=O)(CBr)N=C=O
Reaction energy: 11 ± 3 kJ/mol
Barrier: 227 ± 3 kJ/mol

Reactant: NC(Br)(CC=O)N=C=O
Product: O=C=N[C@@]1(Br)C[C@@H](O)N1
Reaction energy: 50 ± 3 kJ/mol
Barrier: 246 ± 3 kJ/mol

Reactant: NC(Br)(CC=O)N=C=O
Product: O=C=N[C@@]1(Br)C[C@H](O)N1
Reaction energy: 56 ± 3 kJ/mol
Barrier: 248 ± 3 kJ/mol